Isomers by computed energy, kcal/mol (electronic energies, gas phase; best shapes found)

isomer,energy
COC1=NCO[SiH]1C,0
COC1=NO[Si]1(C)C,39 ± 1
CN1OC[SiH](C)C1=O,58 ± 1
COC1=NOC[SiH]1C,68 ± 1
COC(N=O)=[Si](C)C,97 ± 2
C=[Si](C)C(N=O)OC,112 ± 1
COC1=N[OH+]C[Si-]1C,128 ± 1

isomer,energy
C=C1N=C(C)C(ON)N1,0
C=C=N/C(C)=C(\N)ON,25 ± 1
C/C(=C/N)N=C=CON,36 ± 1
C#C/N=C(/C)C(N)ON,40 ± 1
C/C(=C\N)N=C=CON,42 ± 1

isomer,energy
CC/C=C(\C)CCOC=O,0
CC[C@H]1OC=C[C@@H]1CCO,11 ± 1
CC/C=C(\CC=O)CCO,13 ± 1
CC/C=C(\C=C/O)CCO,20 ± 1

isomer,energy
C/C=C(\F)CC=O,0
C=C(F)C(C)C=O,1 ± 1
C/C=C(F)/C=C/O,4 ± 1
C=C[C@]1(F)C[C@@H]1O,21 ± 1
C=C[C@]1(F)C[C@H]1O,23 ± 1